Calculated reactions, lowest barriers found (gas phase, no zero-point energy; reactants and products apart; closed-shell steps only)

CC#CC1C=CCC1.c1c[nH]cn1
* C/C(=C\C1C=CCC1)n1ccnc1, barrier 58.1 ± 0.9 kcal/mol, energy change -31.8 ± 0.9 kcal/mol


C/C=C1\COC1(C)CCl
* C=C(CCl)/C(=C/C)CO, barrier 62.4 ± 0.6 kcal/mol, energy change -5.5 ± 0.6 kcal/mol
* C/C=C(CO)/C(C)=C/Cl, barrier 62.5 ± 0.6 kcal/mol, energy change -7.5 ± 0.6 kcal/mol
* C/C=C(CO)/C(C)=C\Cl, barrier 64.5 ± 0.6 kcal/mol, energy change -5.0 ± 0.6 kcal/mol
* C=O.CC=C=C(C)CCl, barrier 65.6 ± 2.1 kcal/mol, energy change +24.4 ± 0.6 kcal/mol
* C=C=CC.CC(=O)CCl, barrier 78.0 ± 0.6 kcal/mol, energy change +16.5 ± 0.7 kcal/mol


CPCC(C)(N)O
* CPCC(C)=O.N, barrier 42.3 ± 0.5 kcal/mol, energy change +5.9 ± 0.5 kcal/mol
* CPCC(C)=N.O, barrier 51.8 ± 0.5 kcal/mol, energy change +11.1 ± 0.5 kcal/mol
* CP/C=C(/C)N.O, barrier 56.2 ± 0.5 kcal/mol, energy change +11.2 ± 0.5 kcal/mol
* C=C(N)CPC.O, barrier 57.4 ± 0.5 kcal/mol, energy change +15.1 ± 0.5 kcal/mol
* CP/C=C(/C)O.N, barrier 63.6 ± 0.5 kcal/mol, energy change +13.1 ± 0.5 kcal/mol
* CC(N)=O.CPC, barrier 70.3 ± 0.5 kcal/mol, energy change -2.2 ± 0.5 kcal/mol